Calculated reaction energies (gas phase, electronic energies; reactants and products apart; closed-shell steps only; from a machine-learned potential, ±0.7 kcal/mol)

Start: CC(=S)NO.NCC(=O)CP

| product | reaction energy (kcal/mol) |
|---|---|
| CC(NO)SPCC(=O)CN | -17 |

* * *

Start: CC#C[Si]1(C)CCCCCC1

| product | reaction energy (kcal/mol) |
|---|---|
| C#CC.C=[Si]1CCCCCC1 | 64 |

* * *

Start: N=C1C[C@H]2[C@@H](N)[C@@H](Cl)N2O1

| product | reaction energy (kcal/mol) |
|---|---|
| N=C1C[C@H]2[C@@H](N1)[C@@H](Cl)N2O | -11 |
| N=C(O)C[C@@H]1N=C(Cl)[C@@H]1N | -33 |
| NC1=C[C@H]2[C@@H](N)[C@@H](Cl)N2O1 | 4 |
| N=C1C[C@H](N=O)[C@@H](N)[C@H]1Cl | 0 |

* * *

Start: COP(=O)(OC)[C@H]1CCC[C@@H]1S

| product | reaction energy (kcal/mol) |
|---|---|
| COP(O)(OC)=C1CCCC1S | 38 |
| COP(=O)(CCCCC=S)OC | 14 |
| COP(O)(=CCC/C=C\S)OC | 57 |
| CCC/C(=C/S)P(=O)(OC)OC | 13 |

* * *

Start: CN1C[C@H](N)NC[C@]1(O)Cl

| product | reaction energy (kcal/mol) |
|---|---|
| CN1CC(N)NCC1=O.Cl | -2 |
| CNCC(N)NCC(=O)Cl | 9 |
| CN1CC(N)NC=C1Cl.O | 20 |
| CN1CC=NCC1(O)Cl.N | 16 |
| CN(CC=N)C(O)(Cl)CN | 11 |
| CN1[C@@H](CN)NC[C@]1(O)Cl | 5 |

* * *

Start: C=C(C)[C@@H]1C[C@H](S)C1

| product | reaction energy (kcal/mol) |
|---|---|
| C=C(C)C(C)CC=S | -4 |
| C=C(C)C1C=CC1.S | 27 |